Computed reactant, transition state and product (gas phase, electronic energies; ±3 kJ/mol)

C/C(Br)=C1/COCC1C → Br.C=C=C1COCC1C (loss of hydrogen bromide)

Start (Å)
C 0.3 0.9 -2.3
C 0.9 1.0 -1.0
Br 2.2 2.4 -0.8
C 0.6 0.3 0.1
C 1.2 0.5 1.5
O 0.4 -0.4 2.3
C 0.0 -1.5 1.5
C -0.4 -0.8 0.2
C -1.9 -0.3 0.3
H -0.2 1.8 -2.7
H 1.1 0.7 -3.1
H -0.4 0.0 -2.4
H 2.2 0.2 1.5
H 1.1 1.5 1.9
H 0.8 -2.2 1.3
H -0.8 -2.0 2.0
H -0.4 -1.5 -0.6
H -2.1 0.3 -0.6
H -2.0 0.4 1.2
H -2.6 -1.1 0.4

Saddle point (Å), 259 kJ/mol above the start
C 0.3 1.3 -2.5
C 0.3 0.7 -1.2
Br 2.3 2.9 -0.7
C 0.3 0.2 -0.0
C 1.0 0.6 1.2
O 0.5 -0.3 2.2
C 0.3 -1.5 1.6
C -0.5 -1.1 0.3
C -2.0 -0.8 0.6
H 1.0 2.2 -2.2
H 0.8 0.7 -3.2
H -0.7 1.8 -2.7
H 2.1 0.5 1.0
H 0.8 1.6 1.5
H 1.2 -2.0 1.3
H -0.3 -2.2 2.2
H -0.4 -1.8 -0.5
H -2.5 -0.4 -0.3
H -2.0 -0.1 1.4
H -2.5 -1.7 0.9

Product (Å), 132 kJ/mol from the start
C 0.1 1.2 -2.5
C 0.1 0.6 -1.3
Br 2.7 3.5 -0.7
C 0.2 0.1 -0.1
C 1.0 0.5 1.1
O 0.5 -0.3 2.1
C 0.2 -1.6 1.6
C -0.5 -1.2 0.3
C -2.0 -1.0 0.5
H 1.7 2.6 -1.3
H 0.8 1.0 -3.3
H -0.7 2.0 -2.7
H 2.1 0.3 0.9
H 0.8 1.5 1.3
H 1.1 -2.1 1.3
H -0.4 -2.1 2.3
H -0.4 -2.0 -0.5
H -2.5 -0.6 -0.4
H -2.1 -0.2 1.3
H -2.5 -1.9 0.8

Bond lengths, start to saddle to product (Å; atoms in order): C1-H10 1.09, 1.19, 2.42; C2-Br3 1.91, 2.97, 3.83; Br3-H10 3.07, 2.04, 1.42


CC(=S)C1=CC2CC(Br)=C1O2 → C[C@]12S[C@@]3(Br)C[C@@H]4OC3=C1[C@@H]42

Start (Å)
C 0.0 -2.1 -1.8
C 0.8 -0.9 -1.5
S 1.9 -0.3 -2.5
C 0.5 -0.3 -0.2
C -0.4 -0.6 0.7
C -0.2 0.4 1.8
C -0.8 1.8 1.4
C 0.2 2.0 0.2
Br -0.4 2.7 -1.4
C 1.1 1.0 0.3
O 1.2 0.7 1.7
H 0.3 -2.5 -2.8
H -1.0 -1.9 -1.9
H 0.2 -2.9 -1.1
H -1.0 -1.5 0.7
H -0.5 0.1 2.8
H -0.6 2.5 2.2
H -1.8 1.9 1.1

Saddle point (Å), 140 kJ/mol above the start
C 0.2 -2.3 -1.6
C 0.6 -0.9 -1.2
S 0.5 0.4 -2.2
C 0.8 -0.5 0.1
C -0.2 -0.7 1.1
C -0.3 0.6 1.8
C -0.9 1.7 0.8
C 0.3 1.7 -0.2
Br 0.6 3.4 -1.0
C 1.3 0.9 0.4
O 1.0 1.0 1.8
H 0.5 -2.5 -2.7
H -0.9 -2.5 -1.5
H 0.7 -3.1 -1.0
H -1.0 -1.5 1.0
H -0.8 0.6 2.8
H -1.1 2.6 1.3
H -1.8 1.3 0.2

Product (Å), 52 kJ/mol from the start
C 0.0 -2.2 -1.4
C 0.2 -0.9 -0.8
S -0.1 0.5 -1.8
C 1.2 -0.5 0.2
C -0.1 -0.8 0.8
C -0.4 0.6 1.5
C -0.8 1.6 0.5
C 0.4 1.6 -0.4
Br 0.9 3.4 -1.1
C 1.3 0.8 0.4
O 1.0 1.0 1.8
H 0.7 -2.3 -2.3
H -1.0 -2.4 -1.7
H 0.3 -3.0 -0.7
H -0.5 -1.7 1.3
H -0.9 0.5 2.5
H -0.8 2.6 1.1
H -1.8 1.5 0.0

Changing bonds at start, saddle and product (Å; atoms numbered as listed): C2-C5 2.54, 2.41, 1.63; S3-C8 3.98, 2.40, 1.82


CO[C@@H]1O[C@@H]1C(C)C → COCC(=O)C(C)C

Start (Å)
C -1.8 1.8 1.2
O -0.6 1.1 0.9
C -0.1 1.4 -0.3
O -0.8 0.8 -1.4
C 0.6 0.4 -1.1
C 0.8 -1.0 -0.7
C 1.9 -1.1 0.3
C -0.4 -1.8 -0.2
H -2.6 1.5 0.5
H -1.6 2.9 1.1
H -2.0 1.5 2.2
H 0.1 2.5 -0.5
H 1.3 0.7 -1.8
H 1.1 -1.6 -1.6
H 1.6 -0.6 1.2
H 2.8 -0.6 -0.1
H 2.2 -2.1 0.6
H -0.2 -2.8 0.0
H -0.8 -1.3 0.8
H -1.3 -1.7 -0.9

Saddle point (Å), 219 kJ/mol above the start
C -1.0 2.2 1.6
O -0.6 1.1 0.9
C -0.4 1.2 -0.4
O -0.6 0.2 -2.4
C 0.1 0.2 -1.3
C 0.6 -1.1 -0.8
C 1.7 -1.0 0.3
C -0.6 -2.0 -0.3
H -1.9 2.6 1.2
H -0.2 3.0 1.6
H -1.1 1.9 2.7
H -0.7 2.1 -0.8
H 1.1 0.9 -1.4
H 1.0 -1.6 -1.7
H 1.3 -0.6 1.2
H 2.5 -0.4 -0.0
H 2.1 -2.0 0.5
H -0.3 -3.0 -0.1
H -1.0 -1.6 0.6
H -1.3 -2.0 -1.1

Product (Å), -75 kJ/mol from the start
C -0.9 2.0 1.6
O -0.7 0.9 0.8
C -0.3 1.3 -0.5
O -0.2 0.3 -2.6
C -0.0 0.1 -1.4
C 0.5 -1.2 -0.8
C 1.7 -1.0 0.1
C -0.6 -2.0 -0.2
H -1.7 2.6 1.2
H -0.0 2.6 1.7
H -1.2 1.6 2.6
H -1.1 1.9 -1.0
H 0.6 1.9 -0.5
H 0.9 -1.7 -1.7
H 1.4 -0.4 1.0
H 2.5 -0.4 -0.4
H 2.1 -1.9 0.4
H -0.2 -3.0 0.1
H -1.0 -1.5 0.7
H -1.4 -2.2 -0.9

Bond lengths, start to saddle to product (Å; atoms in order): C3-O4 1.42, 2.28, 2.34; C5-H13 1.09, 1.19, 2.12; C3-H13 2.16, 1.82, 1.10